Calculated barriers for different R in [R]CC(OC)OC (loss of methanol) (electronic energies, gas phase; products apart; closed-shell steps only; lowest routes found)

R = propynyl: CC#CCC(OC)OC → CC#C/C=C/OC.CO

| R | barrier (kcal/mol) | reaction energy (kcal/mol) |
|---|---|---|
| cyano | 60.7 ± 0.6 | 17.3 ± 0.6 |
| silyl | 62.9 ± 0.5 | 17.9 ± 0.5 |
| propynyl | 63.3 ± 0.4 | 16.7 ± 0.4 |
| trifluoromethyl | 63.9 ± 0.7 | 20.3 ± 0.7 |
| vinyl | 65.3 ± 0.3 | 15.2 ± 0.3 |
| tert-butyl | 66.3 ± 0.4 | 22.0 ± 0.4 |
| H | 67.0 ± 0.2 | 21.8 ± 0.2 |
| 2-hydroxyethyl | 68.3 ± 0.4 | 18.5 ± 0.4 |
| bromo | 69.0 ± 0.5 | 22.7 ± 0.5 |
| fluoro | 72.6 ± 0.5 | 23.7 ± 0.5 |